Isomers, calculated energies in kcal/mol (electronic energies, gas phase; best shapes found; machine-learned potential, ±0.5 kcal/mol)

CS/C=C/[SiH](C)S < C[SiH2]/C(S)=C\SC ≈ C[SiH2]C(=S)CSC < C[SiH2]/C(=C\S)SC < C[SiH2]/C([SH2+])=[C-]\SC
0.0, 26.1, 26.1, 26.9, 99.2